Reactions found by calculation (gas phase, no zero-point energy; reactants and products apart; closed-shell steps only; machine-learned potential, ±0.9 kcal/mol)

reactant: CC(=C=O)C[C:1](=O)[OH:2].[CH2-][S+](C)[CH3:3]
product: [CH2-][S+](C)[CH2:3][C:1](=O)CC(C)=C=O.[OH2:2]
bonds: broken C1-O2, C3-H4; formed C1-C3, O2-H4
reaction energy: +7.2 kcal/mol
barrier: 85.7 kcal/mol